Calculated relative energies of isomers, kcal/mol (gas phase, electronic energies; best shapes found)

O=C=C1S[C@H](S)C[C@H]1F  0.0
CC(F)C(=C=O)SC=S  6.8 ± 0.6
O=C=C(S)C(F)CC=S  13.4 ± 0.6

C/C=C1/C(C)=COC1O  0.0
C/C=C(\C=O)C(C)C=O  2.3 ± 0.4
C/C=C(C=O)/C(C)=C\O  5.3 ± 0.4
C[C@H]1CO[C@@H](C)C1=C=O  5.7 ± 0.4
C[C@H]1CO[C@H](C)C1=C=O  5.7 ± 0.4
C=C/C(=C\O)C(C)C=O  11.2 ± 0.4
C[C@H]1C(=C=O)[C@H](C)C1O  18.2 ± 0.4
C[C@H]1C2=CO[C@H]1O[C@H]2C  58.9 ± 0.4

CC/C(C)=N/C(C)C=C=NC  0.0
C/C=N/[C@]1(C)[C@@H](C)C[C]N1C  9.2 ± 0.8
C#CN(C)C(C)(CC)/N=C/C  19.2 ± 0.8

CC[C@H]1C(=N)P[C@H]1C  0.0
CC[C@@H]1[C@H](C)P2N[C@H]12  2.0 ± 0.6
C/C=C/C(C)P1[CH-][NH2+]1  51.9 ± 0.6

C=C(CC)CC=O  0.0
CC[C@]12CO[C@H]1C2  32.9 ± 0.3
CCC1(CO)C=C1  44.2 ± 0.3

NC1=C=C(S)CN=C1  0.0
C=NCC(=S)C#CN  3.7 ± 0.6
C=NCC(S)=C=C=N  6.9 ± 0.6
C=NC1SC1=C=CN  8.8 ± 0.6
C=NCC1=C(C=N)S1  16.7 ± 0.6
C=[NH+]CC([S-])=C=C=N  29.0 ± 0.6

C[SiH2]C(C)=C=N  0.0
C/[SiH]=C\C(C)=N  9.8 ± 0.4
C[SiH2]C1=C(C)N1  42.6 ± 0.4
C/[SiH]=C1\[NH2+][C-]1C  75.4 ± 0.4

CCNC(=N)CP  0.0
CC/N=C(/N)CP  1.6 ± 0.5
CCN/C(N)=C\P  6.1 ± 0.5

C[C@H]1CO[C@H](C)C1=O  0.0
CC1=C(O)C(C)CO1  12.4 ± 0.3
CC(=O)[C@]1(O)C[C@@H]1C  14.1 ± 0.3
CCCOC(C)=C=O  33.3 ± 0.3
CC1=C(O)[C-](C)C[OH+]1  85.6 ± 0.4

CC1=N[C@H](S)[C@@]1(C)O  0.0
C[C@@]1(N)O[C@]1(C)C=S  3.3 ± 0.6
C=C1N[C@H](S)[C@@]1(C)O  4.3 ± 0.6
C=C1[C@@H](S)N[C@]1(C)O  5.1 ± 0.6
C[C@]12N[C@H](S)[C@@]1(C)O2  14.0 ± 0.6